Reactions found by calculation (gas phase, no zero-point energy; reactants and products apart; closed-shell steps only; machine-learned potential)

N#CC([S:3][CH:2](Br)C=[CH2:1])=[O:4] → N#CC(=[S:3])[O:4][CH2:1]/C=[CH:2]\Br ([3,3] sigmatropic shift): broken C2–S3; formed C1–O4; ΔE 8.9 ± 0.6 kcal/mol; activation energy 41.6 ± 0.6 kcal/mol

C=C[CH:1](Br)[S:2]C(C#N)=[O:3] → C=C[CH:1](Br)[O:3]C(C#N)=[S:2] ([1,3] shift of a group): broken C1–S2; formed C1–O3; ΔE 9.1 ± 0.6 kcal/mol; activation energy 57.5 ± 0.6 kcal/mol

N#CC([S:3][CH:2](Br)C=[CH2:1])=[O:4] → N#CC(=[S:3])[O:4][CH2:1]/C=[CH:2]/Br ([3,3] sigmatropic shift): broken C2–S3; formed C1–O4; ΔE 9.1 ± 0.6 kcal/mol; activation energy 57.8 ± 0.7 kcal/mol

O=C(SC(Br)[CH:2]=[CH2:1])[C:3]#[N:4] → O=C1S[C@@H](Br)[C@H:2]2[CH2:1][N:4]=[C:3]12 (rearrangement): formed C1–N4, C2–C3; ΔE 11.2 ± 0.6 kcal/mol; activation energy 64.1 ± 2.1 kcal/mol

BrC(SC(C#[N:4])=[O:3])[CH:2]=[CH2:1] → Br[C@@H]1SC2=C=[N:4][C@H:2]1[CH2:1][O:3]2 (rearrangement): formed C1–O3, C2–N4; ΔE 64.2 ± 0.7 kcal/mol; activation energy 75.2 ± 0.7 kcal/mol

BrC(SC(C#[N:4])=[O:3])[CH:2]=[CH2:1] → Br[C@@H]1SC2=C=[N:4][CH2:1][C@H:2]1[O:3]2 (rearrangement): formed C1–N4, C2–O3; ΔE 62.7 ± 0.7 kcal/mol; activation energy 78.1 ± 0.7 kcal/mol

CP(CS)S[SH:1].S=[C:2]1CCC[NH:3]1 → CP(CS)S[S:1][C:2]1([S-])CCC[NH2+:3]1 (addition): broken S1–H4; formed S1–C2, H4–N3; ΔE 8.7 ± 0.8 kcal/mol; activation energy 36.4 ± 0.9 kcal/mol

S=[C:2]1CCC[NH:3]1.SCP(SS)[CH3:1] → [S-][C:2]1([CH2:1]P(CS)SS)CCC[NH2+:3]1 (addition): broken C1–H4; formed C1–C2, H4–N3; ΔE 14.8 ± 0.9 kcal/mol; activation energy 69.7 ± 0.9 kcal/mol

C1C[CH2:4][C:3](=[S:2])N1.CP(C[SH:1])SS → CP(C[S:1][S:2][C:3]NCC[CH3:4])SS (two become one): broken S1–H5, C3–C4; formed S1–S2, H5–C4; ΔE 21.7 ± 0.9 kcal/mol; activation energy 84.1 ± 0.9 kcal/mol

NC(N)(C(=C=S)[NH:3]C=[O:4])[CH:1]=[O:2] → NC1(N)C(=C=S)[N:3]=C[O:4][CH:1]1[OH:2] (rearrangement): broken N3–H5; formed C1–O4, O2–H5; ΔE -1.0 ± 0.8 kcal/mol; activation energy 42.2 ± 0.8 kcal/mol

NC(N)(C=O)C(=C=S)[NH:1]C=[O:2] → NC(N)(C=O)C(=C=S)/[N:1]=C/[OH:2] ([1,3] hydrogen shift): broken N1–H3; formed O2–H3; ΔE 11.1 ± 0.8 kcal/mol; activation energy 47.7 ± 0.8 kcal/mol

NC(C(=C=S)NC=O)([NH2:1])[CH:2]=[O:3] → N[C@@]1(C(=C=S)NC=O)[NH:1][C@@H:2]1[OH:3] (rearrangement): broken N1–H4; formed N1–C2, O3–H4; ΔE 16.4 ± 0.8 kcal/mol; activation energy 59.6 ± 0.8 kcal/mol

C[C@@:1]1([C@H](N)CN)N=[CH:2]1 → C[C@H:1]([N+]#[C-:2])[C@H](N)CN (rearrangement): broken C1–C2, C2–H3; formed C1–H3; ΔE -22.3 ± 0.6 kcal/mol; activation energy 40.2 ± 0.6 kcal/mol

C[C@@:1]1([C@H](N)CN)N=[CH:2]1 → C/[C:1](=N\[CH:2])C(N)CN (ring opening): broken C1–C2; ΔE 9.6 ± 0.6 kcal/mol; activation energy 50.3 ± 0.6 kcal/mol

C[C@]1([C@@H](CN)[NH2:1])[CH:2]=[N:3]1 → C[C@]12[C@@H](CN)[NH:1][C@H:2]1[NH:3]2 (rearrangement): broken N1–H4; formed N1–C2, N3–H4; ΔE 3.0 ± 0.6 kcal/mol; activation energy 55.8 ± 0.6 kcal/mol

C[C@:1]1([C@@H:2](CN)[NH2:3])C=[N:4]1 → C[C:1]1=C[NH:4]1.NC[CH:2]=[NH:3] (fragmentation): broken C1–C2, N3–H5; formed N4–H5; ΔE 50.7 ± 0.6 kcal/mol; activation energy 64.5 ± 0.6 kcal/mol

C[C@@H]1CC[C@H]1[BH2:3].FC[C@H]1[CH2:1][C@@H:2]1S → C[C@@H]1CC[C@H]1[BH:3][C@H:2](S)[C@@H](CF)[CH3:1] (two become one): broken C1–C2, B3–H4; formed C1–H4, C2–B3; ΔE -39.2 ± 0.8 kcal/mol; activation energy 36.8 ± 0.8 kcal/mol

CCC[C:1]1(C)N=[C:2](C)[CH2:3][NH:4]1 → CCC/[C:1](C)=N/[CH:2](C)[CH:3]=[NH:4] (rearrangement): broken C1–N4, C3–H5; formed C2–H5; ΔE 16.2 ± 0.7 kcal/mol; activation energy 65.7 ± 0.7 kcal/mol

CC[CH2:1][C:2]1(C)N=C(C)C[NH:3]1 → CC1=N[C:2](C)=[N:3]C1.CC[CH3:1] (fragmentation): broken C1–C2, N3–H4; formed C1–H4; ΔE 9.1 ± 0.7 kcal/mol; activation energy 98.5 ± 0.7 kcal/mol

CC[C@@H](O)[C@:2](C)(C=[CH2:1])[O:3][CH3:4] → CCC(O)/[C:2](C)=C/[CH3:1].[O:3]=[CH2:4] (loss of formaldehyde): broken C2–O3, C4–H5; formed C1–H5; ΔE 10.8 ± 0.4 kcal/mol; activation energy 44.9 ± 0.4 kcal/mol

CC[C@H:3]([C@:2](C)(C=[CH2:1])OC)[OH:4] → CC[CH:3]=[O:4].CO/[C:2](C)=C/[CH3:1] (fragmentation): broken C2–C3, O4–H5; formed C1–H5; ΔE 10.7 ± 0.4 kcal/mol; activation energy 47.0 ± 0.4 kcal/mol

CC[C@H]([C@@](C)(OC)[CH:2]=[CH2:1])[OH:3] → CC[C@@H]1[C@@](C)(OC)[CH2:2][CH2:1][O:3]1 (rearrangement): broken O3–H4; formed C1–O3, C2–H4; ΔE -8.1 ± 0.4 kcal/mol; activation energy 73.7 ± 0.4 kcal/mol

C=C[C@](C)(OC)[C@H:1]([OH:2])[CH2:3]C → C=CC(C)(OC)/[CH:1]=[CH:3]\C.[OH2:2] (loss of water): broken C1–O2, C3–H4; formed O2–H4; ΔE 17.6 ± 0.4 kcal/mol; activation energy 79.8 ± 0.4 kcal/mol

C=C[C@:1](C)(OC)[C@@H:2](CC)[OH:3] → C=C[CH:1](C)OC.CC[CH:2]=[O:3] (fragmentation): broken C1–C2, O3–H4; formed C1–H4; ΔE 15.6 ± 0.4 kcal/mol; activation energy 91.7 ± 0.4 kcal/mol

C[CH:3]([N:2](N)C(CN)=[CH2:1])[NH2:4] → C[CH:3]=[NH:4].NC/C([CH3:1])=[N:2]/N (fragmentation): broken N2–C3, N4–H5; formed C1–H5; ΔE 6.6 ± 0.6 kcal/mol; activation energy 39.2 ± 0.7 kcal/mol

C=C(CN)N(N)[CH:1]([CH3:2])[NH2:3] → C=C(CN)N(N)[CH:1]=[NH:3].[CH4:2] (loss of methane): broken C1–C2, N3–H4; formed C2–H4; ΔE 7.7 ± 0.6 kcal/mol; activation energy 97.0 ± 0.6 kcal/mol

CC1=NN=[C:1](O)[CH:2]1C → CC1=[C:2](C)[CH:1](O)N=N1 ([1,5] hydrogen shift): broken C2–H3; formed C1–H3; ΔE 15.6 ± 0.6 kcal/mol; activation energy 39.3 ± 0.6 kcal/mol

CC1=N[N:1]=C([OH:2])C1C → CC1=N[NH:1]C(=[O:2])C1C ([1,3] hydrogen shift): broken O2–H3; formed N1–H3; ΔE -14.7 ± 0.6 kcal/mol; activation energy 42.5 ± 0.6 kcal/mol

CC1=NN=[C:1](O)[CH:2]1[CH3:3] → CC1=[CH:2][C:1](O)([CH3:3])N=N1 ([1,5] shift of a group): broken C2–C3; formed C1–C3; ΔE 14.8 ± 0.6 kcal/mol; activation energy 51.4 ± 0.6 kcal/mol

C[C:1]1=NN=C(O)[CH:2]1[CH3:3] → C[C:1]1([CH3:3])N=NC(O)=[CH:2]1 ([1,5] shift of a group): broken C2–C3; formed C1–C3; ΔE 10.9 ± 0.6 kcal/mol; activation energy 51.7 ± 0.6 kcal/mol

CC1C(O)=N[N:2]=C1[CH3:1] → CC1C(O)=N[NH:2]C1=[CH2:1] ([1,3] hydrogen shift): broken C1–H3; formed N2–H3; ΔE 8.1 ± 0.6 kcal/mol; activation energy 72.5 ± 0.6 kcal/mol

CC1C([CH3:1])=NN=[C:2]1O → C[C@H]1C(=[CH2:1])N=N[C@H:2]1O ([1,5] hydrogen shift): broken C1–H3; formed C2–H3; ΔE 18.9 ± 0.6 kcal/mol; activation energy 84.6 ± 0.6 kcal/mol

CC[C:1]1([Br:2])C(C)(C)C[S:3]1 → CC[C-:1]1C(C)(C)C[S+:3]1[Br:2] ([1,2] shift of a group): broken C1–Br2; formed Br2–S3; ΔE 20.6 ± 0.7 kcal/mol; activation energy 31.2 ± 0.7 kcal/mol

CC1(C)C[S:3][C:2]1(Br)[CH2:1]C → CC(C)(C[SH:3])/[C:2](Br)=[CH:1]/C (rearrangement): broken C1–H4, C2–S3; formed S3–H4; ΔE 3.1 ± 0.6 kcal/mol; activation energy 58.2 ± 2.1 kcal/mol

CC[C:1]1(Br)[S:2][CH2:3][C:4]1(C)C → CC[C:1](Br)=[S:2].C[C:4](C)=[CH2:3] (retro-[2+2] cycloaddition): broken C1–C4, S2–C3; ΔE 23.4 ± 0.6 kcal/mol; activation energy 64.9 ± 2.1 kcal/mol

C1O[BH:1][CH2:2]1.CP12=NC1C2[OH:3] → CP12=NC1C2[O:3][BH:1]OC[CH3:2] (two become one): broken B1–C2, O3–H4; formed B1–O3, C2–H4; ΔE -58.5 ± 0.7 kcal/mol; activation energy 24.9 ± 0.7 kcal/mol

C1O[BH:1][CH2:2]1.CP12=NC1[CH:3]2[OH:4] → CP12=NC1[CH:3]2[CH2:2]CO[BH:1][OH:4] (two become one): broken B1–C2, C3–O4; formed B1–O4, C2–C3; ΔE -68.8 ± 0.7 kcal/mol; activation energy 57.8 ± 0.8 kcal/mol

NCC(=[CH2:1])[NH:2][NH:3][CH3:4] → NCC([CH3:1])=[NH:2].[NH:3]=[CH2:4] (fragmentation): broken N2–N3, C4–H5; formed C1–H5; ΔE -10.8 ± 0.5 kcal/mol; activation energy 39.2 ± 0.6 kcal/mol

CN[NH:2]C(CN)=[CH2:1] → CN/[N:2]=C(\CN)[CH3:1] ([1,3] hydrogen shift): broken N2–H3; formed C1–H3; ΔE -12.0 ± 0.5 kcal/mol; activation energy 55.6 ± 0.5 kcal/mol

CNN[C:2](C[NH2:3])=[CH2:1] → CNN[C:2]1([CH3:1])C[NH:3]1 (rearrangement): broken N3–H4; formed C1–H4, C2–N3; ΔE 8.6 ± 0.5 kcal/mol; activation energy 63.7 ± 0.5 kcal/mol

C=C(CN)[NH:1][NH:2][CH3:3] → C=C(CN)[NH2:1].[NH:2]=[CH2:3] (fragmentation): broken N1–N2, C3–H4; formed N1–H4; ΔE -7.7 ± 0.5 kcal/mol; activation energy 75.8 ± 0.5 kcal/mol